Lowest calculated barriers found (gas phase, no zero-point energy; reactants and products apart; closed-shell steps only; ±0.8 kcal/mol)

reaction, barrier, reaction energy (kcal/mol)
BrC1CC=CS1.CN1C=NC1O >> CN1C(O)N2C1C1[CH-][S+]2C(Br)C1  35.4  23.6
[NH2+]=C(Cc1ccc([N+](=O)[O-])cc1)O[BH2-]O >> [NH2+]=C(CC1=CC2O[N+]([O-])=C2C=C1)O[BH2-]O  69.2  55.5
C=C(O)C1NN1.FCC1=NNC1 >> O=C(CC1(CF)CNN1)C1NN1  21.8  -24.6
C=C(O)C1NN1.FCC1=NNC1 >> C=C(O)C1NN1.FCC1=CNN1  46.2  8.5
C/N=c1\oo[nH][nH]cc1O >> C/N=C([O-])/C(O)=C\N[NH+]=O  11.4  -17.1